Calculated start, saddle point and product (gas phase, no zero-point energy; ±0.03 eV)

[BH3-]/[NH+]=C/CC(C)(C)C → BNCCC(C)(C)C ([1,3] hydrogen shift)

Start (Å)
C -0.5 -0.5 -1.2
C 0.8 0.2 -0.8
N -1.6 0.1 -1.5
C 1.0 0.2 0.7
C 2.4 0.8 1.0
C 1.0 -1.2 1.3
C -0.1 1.0 1.4
H -0.5 -1.6 -1.2
H 1.6 -0.3 -1.3
H 0.7 1.2 -1.2
H -1.5 1.1 -1.5
H 3.2 0.2 0.5
H 2.4 1.8 0.6
H 2.6 0.9 2.0
H 1.7 -1.9 0.7
H 0.0 -1.7 1.1
H 1.2 -1.2 2.3
H -0.1 2.0 1.1
H -1.1 0.6 1.2
H 0.1 1.0 2.5
B -3.0 -0.6 -1.9
H -2.8 -1.8 -1.9
H -3.3 -0.2 -3.0
H -3.7 -0.2 -1.0

Saddle point (Å), 1.23 eV above the start
C -0.3 -0.7 -1.6
C 0.7 0.1 -0.8
N -1.0 -0.2 -2.6
C 0.7 0.2 0.7
C 2.0 0.8 1.2
C 0.5 -1.2 1.3
C -0.4 1.1 1.2
H -0.2 -1.7 -1.4
H 1.7 -0.3 -1.1
H 0.7 1.2 -1.2
H -0.9 0.8 -2.7
H 2.9 0.1 0.9
H 2.2 1.8 0.7
H 2.0 0.9 2.2
H 1.3 -1.8 1.0
H -0.4 -1.6 1.1
H 0.6 -1.1 2.4
H -0.3 2.1 0.8
H -1.4 0.8 0.9
H -0.4 1.2 2.3
B -2.3 -0.6 -1.5
H -2.8 -1.6 -1.9
H -2.8 0.4 -1.5
H -1.8 -0.8 -0.4

Product (Å), -1.18 eV from the start
C -0.8 -0.5 -1.0
C 0.3 0.3 -0.5
N -1.3 -0.2 -2.4
C 0.8 0.1 0.9
C 2.0 0.9 1.2
C 1.2 -1.4 1.1
C -0.3 0.4 1.9
H -0.6 -1.6 -1.0
H 1.2 0.2 -1.2
H -0.0 1.4 -0.6
H -0.5 -0.2 -3.1
H 2.8 0.7 0.5
H 1.7 2.0 1.0
H 2.3 0.8 2.2
H 1.9 -1.7 0.3
H 0.3 -2.1 1.0
H 1.6 -1.6 2.1
H -0.6 1.4 1.8
H -1.2 -0.2 1.8
H 0.0 0.3 2.9
B -2.5 0.3 -2.8
H -3.4 0.4 -1.9
H -2.7 0.6 -3.9
H -1.7 -0.4 -0.4

Bond lengths, start to saddle to product (Å; atoms in order): B21-H24 1.21, 1.24, 2.60; C1-H24 3.25, 1.91, 1.09


C/C(=N/O)c1ccc(Cl)cc1 → C/C(N=O)=C1\C=CC(Cl)=CC1 ([1,5] hydrogen shift)

Start (Å)
C -1.2 -0.8 -0.9
C -0.8 -2.1 -1.5
N -2.4 -0.3 -1.2
O -2.7 0.9 -0.6
C -0.2 -0.0 -0.1
C 1.1 0.3 -0.6
C 2.0 1.0 0.2
C 1.7 1.3 1.5
Cl 2.9 2.1 2.5
C 0.5 0.9 2.1
C -0.4 0.2 1.3
H 0.1 -1.9 -2.2
H -1.6 -2.5 -2.1
H -0.5 -2.8 -0.8
H -1.9 1.3 -0.2
H 1.3 0.1 -1.6
H 2.9 1.3 -0.2
H 0.3 1.1 3.1
H -1.4 -0.1 1.7

Saddle point (Å), 2.01 eV above the start
C -1.1 -0.8 -0.9
C -0.7 -1.7 -2.1
N -2.3 -0.2 -1.0
O -2.8 0.5 -0.1
C -0.2 -0.3 0.0
C 1.2 -0.2 -0.3
C 2.0 0.6 0.4
C 1.6 1.3 1.5
Cl 2.7 2.3 2.4
C 0.3 1.2 1.9
C -0.7 0.4 1.2
H -0.1 -1.2 -2.8
H -1.6 -2.0 -2.6
H -0.3 -2.6 -1.7
H -1.6 1.0 0.7
H 1.6 -0.7 -1.2
H 3.1 0.6 0.1
H -0.1 1.8 2.8
H -1.3 -0.2 1.8

Product (Å), 1.77 eV from the start
C -1.1 -0.7 -1.0
C -0.6 -1.5 -2.2
N -2.5 -0.6 -1.0
O -3.0 -0.2 0.1
C -0.3 -0.1 -0.1
C 1.1 -0.2 -0.3
C 2.0 0.4 0.5
C 1.6 1.3 1.6
Cl 2.8 2.1 2.5
C 0.3 1.4 1.9
C -0.8 0.6 1.1
H -0.0 -0.9 -2.8
H -1.5 -1.8 -2.8
H -0.1 -2.4 -1.9
H -1.6 1.3 0.8
H 1.5 -0.9 -1.1
H 3.1 0.3 0.3
H -0.0 2.0 2.7
H -1.3 -0.0 1.8

Bond lengths, start to saddle to product (Å; atoms in order): O4-H15 0.97, 1.55, 2.23; C11-H15 2.34, 1.19, 1.10